Calculated barriers for different R in [R]C=CC=C with ozone ([3+2] cycloaddition) (electronic energies, gas phase; relative to separate molecules; lowest routes found; machine-learned potential)

R = trimethylsilyl: C=C/C=C/[Si](C)(C)C.O=[O+][O-] → C[Si](C)(C)/C=C/C1COOO1

barrier, reaction energy (eV)
isopropyl: 0.14 ± 0.02, -2.29 ± 0.02
2-oxopropyl: 0.16 ± 0.02, -2.28 ± 0.02
dihydroxyboryl: 0.21 ± 0.03, -2.25 ± 0.03
acetyl: 0.19 ± 0.02, -2.17 ± 0.02
chloromethyl: 0.16 ± 0.03, -2.25 ± 0.03
H: 0.16 ± 0.01, -2.26 ± 0.02
trimethylsilyl: 0.17 ± 0.04, -2.27 ± 0.04